[1,2] hydrogen shift, calculated reaction energy and barrier (gas phase, no zero-point energy; closed-shell steps only; machine-learned potential, ±0.5 kcal/mol)

reaction energy, barrier in kcal/mol
CC1C=[C-][NH+]=C1Cl>>CC1=C[C]NC1Cl  -22.0  19.8
CC(C)(C)N(O)S>>CC(C)(C)[NH+](O)[S-]  +3.1  40.4
C/N=c1\oc(Cl)cs1>>C/N=C1\OC(Cl)[C]S1  +42.2  64.3
C/N=C(\C(C)=O)C(C)CO>>C=[NH+]/C(=C(/C)[O-])C(C)CO  +16.2  69.0
C=CC/N=C\C>>C=C[CH-]/[NH+]=C\C  +19.6  71.1
OCCC1CCC=N1>>OCCC1CC[C]N1  +35.3  79.6